Ring closure (ring of 4), calculated reaction energy and barrier (gas phase, no zero-point energy; closed-shell steps only; ±0.6 kcal/mol)

(reaction energy, barrier; kcal/mol)
CB[Si@@H](N)[C@@H](O)[C@H](C)F → C[BH-]1[OH+]C(C(C)F)[SiH]1N: 0, 6
C=C(S)/N=C/C=C/N → N/C=C/C1CC(S)=N1: 8, 36
N=C=C=CN=N → N=C=C1C=NN1: -2, 37
C=C(/N=C/O)C(=N)CC → CCC(=N)C1=NC(O)C1: 14, 38
C=C(O)C(C)=S → CC1=C(O)CS1: 10, 39
C/C(=C(Cl)/C(F)=C\Cl)C(N)F → C[C@@]1([C@@H](N)F)C(Cl)=C(F)[C@H]1Cl: 0, 43
C=C(C=O)C(=O)C(C)C → CC(C)C1=C(C=O)CO1: 20, 47
C=C(C)/C(S)=C(/C)N → CC1=C(S)C(C)(N)C1: 7, 48
C=NC1=C(F)NCC1(Cl)OC → CO[C@@]1(Cl)CN[C@]2(F)CN=C21: 20, 49
C=c1onc(C)c1=C → CC1=NOC2=C1CC2: 17, 51
C=C(C=O)SC → CSC1=COC1: 29, 55
O=C(Cc1ccc([N+](=O)[O-])cc1)OO → O=C(CC1=CC2O[N+]([O-])=C2C=C1)OO: 56, 66